[1,3] hydrogen shift, calculated (electronic energies, gas phase; closed-shell steps only)

(barrier, reaction energy; kcal/mol)
CSC=[NH2+] → C[SH+]C=N: 53.5 ± 0.3, 34.0 ± 0.3
CCCC1(C)CCC=NP1 → CCCC1(C)CCCN=P1: 53.7 ± 0.7, 4.1 ± 0.7
NO[Si@H]1CC[C@H](P)S1 → [NH3+]O[Si-]1CCC(P)S1: 54.8 ± 0.6, 44.9 ± 0.6
[NH2+]=CS → N=C[SH2+]: 57.2 ± 0.2, 41.8 ± 0.2
CN[C@H]1CC[C@@H](C)C(=S)O1 → CNC1CCC(C)=C(S)O1: 59.1 ± 0.7, 6.3 ± 0.7
C1N=C2CC1CO2 → C1=C2NCC1CO2: 60.0 ± 2.1, 24.7 ± 2.1
O=C[C@H]1[Si@@H]2CSP12 → O/C=C1\[SiH]2CSP12: 62.4 ± 0.5, 12.4 ± 0.5
FC(=S)C1COC1 → FC(S)=C1COC1: 64.4 ± 0.5, 11.0 ± 0.5
NC(N)=CC=O → NC(N)C=C=O: 66.6 ± 0.5, 22.6 ± 0.4
CC1=NNCC(N)=C1 → CC1=NNCC(=N)C1: 69.5 ± 0.6, 3.2 ± 0.6
CC(O)(CCl)N1CC1 → [CH2-]C(O)(CCl)[NH+]1CC1: 71.2 ± 0.6, 66.4 ± 0.6
NC1=CCC(=O)N1 → Nc1ccc(O)[nH]1: 73.9 ± 0.5, 12.0 ± 0.5
CCC(N)(OC)C(=O)F → C[CH-]C([NH3+])(OC)C(=O)F: 74.5 ± 0.6, 68.9 ± 0.6
C/C(N)=C(\OC(=O)F)C(=O)F → C=C([NH3+])/C(OC(=O)F)=C(/[O-])F: 79.6 ± 0.8, 46.8 ± 0.8
N=C(CBr)C1=CCCC1 → N/C(=C/Br)C1=CCCC1: 83.9 ± 0.6, 6.4 ± 0.6